Easiest reactions found, calculated (gas phase, no zero-point energy; relative to separate molecules; ±0.6 kcal/mol)

C#N.O=C(O)CCCO

| product | barrier (kcal/mol) | reaction energy (kcal/mol) |
|---|---|---|
| N=COC(=O)CCCO | 24.8 | -1.1 |
| N=CO/C(O)=C/CCO | 47.7 | 16.9 |
| [C-]#[N+]C(O)(O)CCCO | 50.3 | 20.5 |
| N=COCCCC(=O)O | 54.9 | -13.6 |